[3,3] sigmatropic shift, calculated (gas phase, electronic energies; closed-shell steps only; from a machine-learned potential)

barrier, reaction energy in kJ/mol
C=CC(=C)SC(=N)/N=C\C → C=C=CCNC(=S)/N=C\C: 207 ± 3, +24 ± 3
C=CCC(=C=O)CO → C=CCOC#CCO: 239 ± 1, +171 ± 1
C=C1[SiH2]NOC1OC=O → O=COCC1=CON[SiH2]1: 141 ± 3, -17 ± 3
O=C(O)CCC#CO → C=C=C(O)OC(=C)O: 225 ± 1, +123 ± 1
C=CNO/C(O)=N/SC → CSN(CC=N)C(=O)O: 92 ± 3, -239 ± 3
C#CP(C=C=S)CCC → C#CSC=C=PCCC: 122 ± 3, +84 ± 3